Computed reactions and their energies (gas phase, electronic energies; reactants and products apart; ±3 kJ/mol)

Start: C=CN(OC)C(=O)O

| product | reaction energy (kJ/mol) | kind |
|---|---|---|
| C/C=N/C(=O)O.C=O | -93 | loss of formaldehyde |
| C=CNOC.O=C=O | 3 | loss of carbon dioxide |
| C/C=N\OC.O=C=O | -61 | loss of carbon dioxide |
| C=CN=C(O)O.C=O | -34 | loss of formaldehyde |
| COC1(O)N=CCO1 | -102 |  |

Start: C[C@@H](Cl)C[C@@H]1C[C@]1(N)Br

| product | reaction energy (kJ/mol) | kind |
|---|---|---|
| Br.C[C@@H](Cl)C[C@@H]1CC1=N | 124 | loss of hydrogen bromide |
| C=C(N)[C@H](Br)C[C@@H](C)Cl | -40 |  |
| C=CC[C@@H]1C[C@]1(N)Br.Cl | 91 | loss of hydrogen chloride |
| C/C=C/[C@@H]1C[C@]1(N)Br.Cl | 80 | loss of hydrogen chloride |
| Br.CC(Cl)CC1=C(N)C1 | 173 | loss of hydrogen bromide |
| C[C@@H](Cl)C[C@H](C)C(=N)Br | -64 |  |

Start: C/C(F)=C(/C)SN

| product | reaction energy (kJ/mol) | kind |
|---|---|---|
| C=C(F)C(C)=S.N | 40 | loss of ammonia |

Start: C/C(O)=C1\CO1.CC12N=S1N2[SiH2]F

| product | reaction energy (kJ/mol) | kind |
|---|---|---|
| CC(=O)[C@@]1([C@@]2(C)NSN2[SiH2]F)CO1 | -101 |  |
| C/C(OC1(C)NSN1[SiH2]F)=C1\CO1 | 5 |  |

Start: CCN[C@@H]1NN[C@@H](C)O1

| product | reaction energy (kJ/mol) | kind |
|---|---|---|
| CCNC=O.C[CH-][NH+]=N | 92 | retro-[3+2] cycloaddition |
| CCN/C=N/NC(C)O | -8 |  |
| CC1NN=CO1.CCN | 48 |  |
| CC/N=C\NNC(C)O | 19 |  |
| CC/N=C/OC(C)NN | 30 |  |

Start: CNC(O)(P)COCCC=O

| product | reaction energy (kJ/mol) | kind |
|---|---|---|
| CN.O=CCCOCC(=O)P | 57 | loss of methylamine |
| CNC(=O)COCCC=O.P | -30 |  |
| CNC(=P)COCCC=O.O | 19 | loss of water |
| CN/C(P)=C\OCCC=O.O | 54 | loss of water |
| C/N=C(\P)COCCC=O.O | 37 | loss of water |
| C/N=C(/P)COCCC=O.O | 59 | loss of water |